Computed reactions, easiest found (gas phase, electronic energies; products apart; ±3 kJ/mol)

C=C([C@H](C)OC)[C@](C)(S)SN

| product | barrier (kJ/mol) | reaction energy (kJ/mol) |
|---|---|---|
| C=C(C(C)=S)C(C)OC.NS | 178 | 91 |
| C=CC(C)OC.CC(=S)SN | 306 | 50 |
| C=C([C@H](C)O)[C@](C)(SC)SN | 311 | -35 |